Easiest reactions found, calculated (gas phase, electronic energies; reactants and products apart; closed-shell steps only)

From CC1(C)CC(F)C=C1O

| product | barrier (kJ/mol) | reaction energy (kJ/mol) |
|---|---|---|
| CC1(C)C=CC=C1O.F | 219 ± 3 | 60 ± 3 |
| CC1(C)CC=CC1=O.F | 257 ± 3 | 1 ± 3 |
| CC1(C)CC(F)CC1=O | 272 ± 3 | -39 ± 3 |
| CC1(C)C(O)=CCC1F | 347 ± 3 | 10 ± 3 |
| CC(C)CC(F)C=C=O | 356 ± 3 | 66 ± 3 |

---

From NC/[NH+]=C/Cc1ccccc1

| product | barrier (kJ/mol) | reaction energy (kJ/mol) |
|---|---|---|
| NC/N=C/CC1=CCC=C[CH+]1 | 239 ± 3 | 201 ± 3 |
| C1=C[C@@]23C=C[C@@H]1[NH2+]CN[C@H]2C3 | 260 ± 3 | 239 ± 3 |
| NC[N+]1=CC[C@H]2C=CC=C[C@@H]21 | 282 ± 3 | 109 ± 3 |

---

From CNSSC.S=c1ncccs1

| product | barrier (kJ/mol) | reaction energy (kJ/mol) |
|---|---|---|
| C/N=S(\SC)C1C=CN=C(S)S1 | 148 ± 9 | 77 ± 4 |
| C=NSSC.S=C1NC=CCS1 | 151 ± 4 | -21 ± 4 |

---

From C/N=C1\C[C@](C)(S)C[C@H]1C

| product | barrier (kJ/mol) | reaction energy (kJ/mol) |
|---|---|---|
| C/N=C(\CC(C)=S)C(C)C | 319 ± 3 | 63 ± 3 |
| C/N=C(\C)C(C)CC(C)=S | 320 ± 3 | 53 ± 3 |

---

From C[C@H]1C=C[C@](C)(Cl)[C@@H](F)C1

| product | barrier (kJ/mol) | reaction energy (kJ/mol) |
|---|---|---|
| CC1=CC=C(C)C(F)C1.Cl | 163 ± 3 | 57 ± 3 |
| CC1=C(F)CC(C)C=C1.Cl | 199 ± 3 | 68 ± 3 |
| C[C@@H]1C=C[C@@](C)(Cl)C=C1.F | 251 ± 3 | 50 ± 3 |
| C/C=C/C=C(/C)Cl.C=CF | 298 ± 3 | 181 ± 3 |
| C=C[C@](C)(Cl)[C@@H](F)/C=C\C | 387 ± 9 | 105 ± 3 |
| C/C(=C/C=C(\C)Cl)CCF | 495 ± 3 | 79 ± 3 |

---

From CC[C@]1(N)CC[C@H](O)N1C

| product | barrier (kJ/mol) | reaction energy (kJ/mol) |
|---|---|---|
| CCC(N)(CCC=O)NC | 272 ± 3 | 44 ± 3 |
| C/C=C1/CCC(O)N1C.N | 288 ± 3 | 62 ± 3 |
| CCC(=N)N(C)C(O)CC | 334 ± 3 | 16 ± 3 |
| [CH2-][NH+]1C(O)CCC1(N)CC | 340 ± 3 | 221 ± 3 |
| CCC(N)(CC)N(C)C=O | 342 ± 3 | -20 ± 3 |
| C/C=C(\N)N(C)C(O)CC | 379 ± 3 | 66 ± 3 |